Easiest reactions found, calculated (gas phase, no zero-point energy; relative to separate molecules; ±0.9 kcal/mol)

C=Cc1ccccc1.CN
1. CNC(C)c1ccccc1; energy change -18.2 kcal/mol, Ea = 52.7 kcal/mol  (addition)
2. C=CC1=CC=CC(NC)C1; energy change 13.1 kcal/mol, Ea = 63.1 kcal/mol  (addition)
3. C=CC1=CC(NC)CC=C1; energy change 14.8 kcal/mol, Ea = 65.9 kcal/mol  (addition)
4. CNC/C=C1\C=CC=CC1; energy change 15.3 kcal/mol, Ea = 70.5 kcal/mol  (addition)

BC.OCCc1ccccc1
1. CBC1C=CC(CCO)=CC1; energy change 2.7 kcal/mol, Ea = 19.9 kcal/mol  (addition)
2. CBC1C=CCC(CCO)=C1; energy change 0.4 kcal/mol, Ea = 42.2 kcal/mol  (addition)

BC.c1ccc(-c2ccncc2)cc1
1. CBC1(c2ccccc2)C=CN=CC1; energy change 3.1 kcal/mol, Ea = 22.7 kcal/mol  (addition)
2. CBC1C=CCC=C1c1ccncc1; energy change 0.4 kcal/mol, Ea = 39.0 kcal/mol  (addition)
3. CBC1C=CCC(c2ccncc2)=C1; energy change 0.7 kcal/mol, Ea = 39.7 kcal/mol  (addition)
4. CBC1(c2ccccc2)C=CNC=C1; energy change -1.2 kcal/mol, Ea = 57.1 kcal/mol  (addition)
5. BCC1C=CCC=C1c1ccncc1; energy change 12.9 kcal/mol, Ea = 58.5 kcal/mol  (addition)

BC.CC(C)(C)c1ccccc1
1. CBC1C=CC(C(C)(C)C)=CC1; energy change 1.9 kcal/mol, Ea = 18.8 kcal/mol  (addition)
2. CB[C@H]1C=C[C@H](C(C)(C)C)C=C1; energy change 2.7 kcal/mol, Ea = 36.3 kcal/mol  (addition)